Ring closure (ring of 4), calculated (gas phase, electronic energies; closed-shell steps only; machine-learned potential, ±2 kJ/mol)

reaction energy in kJ/mol
N=C=CN=O>>N=C1C=NO1  -51
CC(C)=C(S)N=O>>CC1(C)ON=C1S  -6
CC1=C=NCC=C1>>CC1=CC2CN=C12  97
C/C(Cl)=C(/C)C=N>>CC1=CNC1(C)Cl  68
C=C1C[C@@H]2C[C@H]2CC1=C>>C1CC2=C1C[C@@H]1C[C@H]1C2  25
O=C/C(Cl)=C(\Cl)CBr>>ClC1=COC1(Cl)CBr  103
C=N/C(C)=C(/O)CBr>>CC1=NCC1(O)CBr  20
NC1=NC=C=NC1>>NC12CN=C1C=N2  140
FC(=S)C1=NOCS1>>FC1=C2SCON2S1  180
CC(=N)C(=S)S>>CC1=C(S)SN1  95